Easiest reactions found, calculated (gas phase, no zero-point energy; products apart; closed-shell steps only)

Reactant: NCC(COC(F)(F)F)c1ccco1
Product: C=N.FC(F)(F)OC/C=C1/CC=CO1
Barrier: 61 ± 1 kcal/mol
Reaction energy: 39 ± 1 kcal/mol

Reactant: NCC(COC(F)(F)F)c1ccco1
Product: C=C(COC(F)(F)F)c1ccco1.N
Barrier: 63 ± 1 kcal/mol
Reaction energy: 12 ± 1 kcal/mol

Reactant: NCC(COC(F)(F)F)c1ccco1
Product: FC(F)(F)OC[C@H]1CN[C@@]12CC=CO2
Barrier: 83 ± 1 kcal/mol
Reaction energy: 20 ± 1 kcal/mol

Reactant: NCC(COC(F)(F)F)c1ccco1
Product: FC(F)(F)OC[C@H]1CN[C@@]12C=CCO2
Barrier: 83 ± 1 kcal/mol
Reaction energy: 22 ± 1 kcal/mol

Reactant: NCC(COC(F)(F)F)c1ccco1
Product: NCC(=C=C/C=C\O)COC(F)(F)F
Barrier: 85 ± 1 kcal/mol
Reaction energy: 37 ± 1 kcal/mol

Reactant: NCC(COC(F)(F)F)c1ccco1
Product: FC(F)(F)OC[C@H]1CN[C@@H]2CC=C1O2
Barrier: 97 ± 1 kcal/mol
Reaction energy: 35 ± 1 kcal/mol

Reactant: NCC(COC(F)(F)F)c1ccco1
Product: C=N.FC(F)(F)OCCc1ccco1
Barrier: 104 ± 1 kcal/mol
Reaction energy: 22 ± 1 kcal/mol

Reactant: CC(=O)CC(C)CN
Product: C[C@H]1CN[C@](C)(O)C1
Barrier: 34 ± 1 kcal/mol
Reaction energy: -3 ± 1 kcal/mol

Reactant: CC(=O)CC(C)CN
Product: C[C@H](O)C[C@H](C)[C]N
Barrier: 67 ± 1 kcal/mol
Reaction energy: 44 ± 1 kcal/mol

Reactant: CC(=O)CC(C)CN
Product: C=C(O)CC(C)CN
Barrier: 70 ± 1 kcal/mol
Reaction energy: 13 ± 1 kcal/mol

Reactant: CC(=O)CC(C)CN
Product: C.CC1CNC(=O)C1
Barrier: 73 ± 1 kcal/mol
Reaction energy: -9 ± 1 kcal/mol

Reactant: CC(=O)CC(C)CN
Product: C=C=O.CC(C)CN
Barrier: 90 ± 1 kcal/mol
Reaction energy: 30 ± 1 kcal/mol

Reactant: CC(=O)CC(C)CN
Product: C.CC(C=C=O)CN
Barrier: 90 ± 1 kcal/mol
Reaction energy: 27 ± 1 kcal/mol

Reactant: CC(=O)CC(C)CN
Product: C=N.CCCC(C)=O
Barrier: 108 ± 1 kcal/mol
Reaction energy: 24 ± 1 kcal/mol

Reactant: N#CCCC([SiH3])CN
Product: C=CCCC#N.N[SiH3]
Barrier: 46 ± 1 kcal/mol
Reaction energy: 2 ± 1 kcal/mol

Reactant: N#CCCC([SiH3])CN
Product: C=C([SiH3])CCC#N.N
Barrier: 64 ± 1 kcal/mol
Reaction energy: 13 ± 1 kcal/mol

Reactant: N#CCCC([SiH3])CN
Product: NCC1CCC=N[SiH2]1
Barrier: 66 ± 1 kcal/mol
Reaction energy: -14 ± 1 kcal/mol

Reactant: N#CCCC([SiH3])CN
Product: C=C([SiH3])CN.C=C=N
Barrier: 67 ± 1 kcal/mol
Reaction energy: 48 ± 1 kcal/mol

Reactant: N#CCCC([SiH3])CN
Product: NCC1([SiH3])CC[C]N1
Barrier: 84 ± 1 kcal/mol
Reaction energy: 39 ± 1 kcal/mol

Reactant: N#CCCC([SiH3])CN
Product: NC[C@H]([SiH3])C[C@H]1C=N1
Barrier: 89 ± 2 kcal/mol
Reaction energy: 45 ± 1 kcal/mol

Reactant: N#CCCC([SiH3])CN
Product: N=C=CCC([SiH3])CN
Barrier: 94 ± 1 kcal/mol
Reaction energy: 28 ± 1 kcal/mol

Reactant: N#CCCC([SiH3])CN
Product: C=N.N#CCCC[SiH3]
Barrier: 104 ± 1 kcal/mol
Reaction energy: 21 ± 1 kcal/mol

Reactant: NCC(N)Cc1ccccc1
Product: N.N/C=C/Cc1ccccc1
Barrier: 78 ± 1 kcal/mol
Reaction energy: 13 ± 1 kcal/mol

Reactant: NCC(N)Cc1ccccc1
Product: NC[C@H]1CC2=CC=CC[C@H]2N1
Barrier: 82 ± 1 kcal/mol
Reaction energy: 23 ± 1 kcal/mol

Reactant: NCC(N)Cc1ccccc1
Product: Cc1ccccc1.N=CCN
Barrier: 99 ± 1 kcal/mol
Reaction energy: 20 ± 1 kcal/mol